Calculated relative energies of isomers, kcal/mol (electronic energies, gas phase; best shapes found; ±0.4 kcal/mol)

CC(=S)CCO < C/C(S)=C/CO < C=C(S)CCO < CC1CCOS1 < CC1(S)CCO1
0.0, 4.6, 5.4, 6.4, 11.7